Isomers, calculated energies in kJ/mol (gas phase, electronic energies; best shapes found; ±2 kJ/mol)

| isomer | energy |
|---|---|
| C/C(C#N)=C/C[SiH3] | 0 |
| C=CC(C)=C=N[SiH3] | 52 |
| C/C=C(/C)[C]N=[SiH2] | 131 |

---

| isomer | energy |
|---|---|
| C=C(Br)C(F)(F)CN | 0 |
| C=C(Br)C(N)(F)CF | 1 |
| C[C@@]1(Br)N[C@]1(F)CF | 57 |